Computed reactions, easiest found (gas phase, no zero-point energy; products apart; machine-learned potential, ±0.3 kcal/mol)

reactant: NCC(O)/C=C/C(=O)S
product: NCC(O)/C=C/C(O)=S
barrier: 30.5 kcal/mol
reaction energy: -0.3 kcal/mol

reactant: NCC(O)/C=C/C(=O)S
product: NC[C@@H]1O[C@@H]1/C=C(\O)S
barrier: 55.8 kcal/mol
reaction energy: +24.6 kcal/mol

reactant: NCC(O)/C=C/C(=O)S
product: N[C@@H]1[C@@H](O)[C@@H]1/C=C(\O)S
barrier: 62.6 kcal/mol
reaction energy: +21.0 kcal/mol

reactant: NCC(O)/C=C/C(=O)S
product: NCC(O)C=C=C=O.S
barrier: 62.7 kcal/mol
reaction energy: +43.6 kcal/mol

reactant: NCC(O)/C=C/C(=O)S
product: NC[C@@H](O)C[C@H]1SC1=O
barrier: 63.6 kcal/mol
reaction energy: +4.9 kcal/mol

---

reactant: CCC(=O)/C=C\CO
product: CC/C(O)=C/C=C/O
barrier: 33.8 kcal/mol
reaction energy: +5.0 kcal/mol

reactant: CCC(=O)/C=C\CO
product: CC/C(O)=C/C1CO1
barrier: 36.8 kcal/mol
reaction energy: +17.9 kcal/mol

reactant: CCC(=O)/C=C\CO
product: CCC1(O)C=CCO1
barrier: 39.4 kcal/mol
reaction energy: -2.9 kcal/mol

reactant: CCC(=O)/C=C\CO
product: CCC1=CC(CO)O1
barrier: 52.4 kcal/mol
reaction energy: +23.6 kcal/mol

reactant: CCC(=O)/C=C\CO
product: CC.O=C1C=CCO1
barrier: 72.5 kcal/mol
reaction energy: -5.5 kcal/mol

reactant: CCC(=O)/C=C\CO
product: C/C=C(O)/C=C\CO
barrier: 73.2 kcal/mol
reaction energy: +9.3 kcal/mol